Isomers, calculated energies in kcal/mol (gas phase, electronic energies; best shapes found; machine-learned potential)

| isomer | energy |
|---|---|
| CC(=O)CC(C=O)SC(C)=O | 0.0 |
| CC(=O)CCSC(=O)CC=O | 2.2 ± 0.8 |
| C=C(O)CCSC(=O)CC=O | 14.3 ± 0.8 |
| CC1=CCSC(O)(CC=O)O1 | 15.3 ± 0.8 |

| isomer | energy |
|---|---|
| CC(=N)/C=C/F | 0.0 |
| CC(=N)/C=C\F | 0.4 ± 0.4 |
| C=C(N)/C=C/F | 3.6 ± 0.4 |
| C#CC(C)(N)F | 15.3 ± 0.4 |
| CC(N)=C=CF | 19.1 ± 0.4 |
| CC1=[C-]C(F)[NH2+]1 | 74.2 ± 0.5 |

| isomer | energy |
|---|---|
| COP(=O)(OC)OCP(C)C | 0.0 |
| COP1(C)(OC)OCP(C)O1 | 20.3 ± 0.8 |
| COP1(O)(OC)CP(C)CO1 | 28.7 ± 0.8 |
| COP1(O)(OCP(C)C)CO1 | 49.6 ± 0.8 |
| CO[PH]1(OC)OCP(C)CO1 | 56.0 ± 0.8 |

| isomer | energy |
|---|---|
| CC1=CS[C@H](O)[C@]1(Cl)CO | 0.0 |
| C/C(=C/S)C(Cl)(C=O)CO | 16.9 ± 0.7 |
| C[C@]1(C=S)OC[C@]1(Cl)CO | 32.3 ± 0.7 |

| isomer | energy |
|---|---|
| Nc1ccc(CC(=O)SCS)cc1 | 0.0 |
| Nc1ccc(CC2(O)SCS2)cc1 | 10.5 ± 0.9 |
| NC1=C[C@H]2SCSC(=O)C[C@@H]2C=C1 | 22.7 ± 0.9 |
| N=C1C=CC(CC(=O)SCS)=CC1 | 27.4 ± 0.9 |

| isomer | energy |
|---|---|
| COP(=O)(OC)OCCO | 0.0 |
| COP1(O)(OC)OCCO1 | 11.7 ± 0.7 |
| COP1(O)(OC)OC1CO | 49.9 ± 0.7 |
| COP1(O)(OCCO)CO1 | 50.7 ± 0.7 |

| isomer | energy |
|---|---|
| CC(=O)NCSC(C)=O | 0.0 |
| CC(=O)SC/N=C(\C)O | 14.5 ± 0.6 |
| C=C(O)NCSC(C)=O | 25.0 ± 0.6 |

| isomer | energy |
|---|---|
| CC(C)CSC(=O)CCC#N | 0.0 |
| CC(C)CS/C(O)=C\CC#N | 20.7 ± 0.8 |
| CC(C)CSC(=O)CC=C=N | 27.5 ± 0.8 |
| CC(C)CSC(=O)C1CC1=N | 37.2 ± 0.8 |

| isomer | energy |
|---|---|
| C/C(O)=C/C(=O)SCc1ccncc1 | 0.0 |
| CC(=O)CC(=O)SCc1ccncc1 | 3.8 ± 1.0 |
| C=C(O)CC(=O)SCc1ccncc1 | 14.0 ± 1.0 |

| isomer | energy |
|---|---|
| C=C(C=C=O)CC | 0.0 |
| C/C=C/CC=C=O | 4.5 ± 0.3 |
| CC1CCC1=C=O | 10.9 ± 0.3 |
| CCC(C)=C=C=O | 12.1 ± 0.3 |
| O=C[C@]12CC[C@H]1C2 | 12.8 ± 0.3 |
| CCCC=C=C=O | 17.4 ± 0.3 |
| CCC1CC1=C=O | 18.8 ± 0.3 |
| C/C=C/CC#CO | 34.3 ± 0.3 |